Easiest reactions found, calculated (gas phase, no zero-point energy; ±0.6 kcal/mol)

Reactions of C=C=C(O)CN(C)SC
→ C=CC(=O)CN(C)SC: barrier 51 kcal/mol; ΔE = -24 kcal/mol
→ CS[N+]1(C)CC([O-])=C1C: barrier 62 kcal/mol; ΔE = 10 kcal/mol